[R]C(F)CCO (loss of hydrogen fluoride): calculated barriers for 5 substituents R (gas phase, no zero-point energy; products apart; closed-shell steps only; lowest routes found; ±0.02 eV)

R = trifluoromethoxy: OCCC(F)OC(F)(F)F → F.OC/C=C/OC(F)(F)F

| R | barrier (eV) | reaction energy (eV) |
|---|---|---|
| hydroxy | 2.44 | +0.88 |
| 2-oxopropyl | 2.55 | +0.64 |
| aminomethyl | 2.61 | +0.71 |
| H | 2.73 | +0.61 |
| trifluoromethoxy | 2.82 | +0.86 |